Loss of methanethiol, calculated reaction energy and barrier (gas phase, electronic energies; products apart; closed-shell steps only; machine-learned potential, ±0.03 eV)

(reaction energy, barrier; eV)
- CSC1NSCCC(P)=C1F → CS.FC1=CNSCCC1=P: 0.90, 2.43
- C=C(C)C(C)(N)SC → C=C(C)C(=C)N.CS: 0.80, 2.09
- CO[SiH](C)SC → C=[SiH]OC.CS: 3.10, 3.28
- CCOC(O)(SC)SC → CCOC(=O)SC.CS: -0.36, 1.48
- CSC1NSCCC(P)=C1F → CS.FC1=C(P)CCSN=C1: 0.61, 2.12
- OC1(CS)CCBCN1 → CS.O=C1CCBCN1: -0.04, 2.79
- C=C(C)C(C)(N)SC → C=C(C)C(C)=N.CS: 0.62, 1.87